Computed reactions and their energies (gas phase, no zero-point energy; products apart; closed-shell steps only; from a machine-learned potential)

Reactions of CSC(=O)SC(O)F
* CSC(O)=S.O=CF, energy change 11.0 ± 0.6 kcal/mol
* CSC(=O)S.O=CF, energy change 6.0 ± 0.6 kcal/mol
* CSC(=O)SC=O.F, energy change 6.2 ± 0.6 kcal/mol  (loss of hydrogen fluoride)
* CSC(=O)F.OC=S, energy change 9.4 ± 0.6 kcal/mol
* COC(=S)SC(O)F, energy change 18.1 ± 0.6 kcal/mol  ([1,3] shift of a group)

Reactions of C=C/C(O[C@H]1N[C@H]1C)=C(\C)Br
* C=CC(=O)C(C)Br.CC1C=N1, energy change 13.6 ± 0.8 kcal/mol

Reactions of S=C1N=C[C@H]2O[C@@H]2O1
* S=C1O[C@H]2O[C@@H]3[C@H]2N13, energy change -42.1 ± 0.6 kcal/mol
* O=C1C=NC(=S)OC1, energy change -75.2 ± 0.6 kcal/mol

Reactions of CN=C=C(C)[N+]1(C)[BH2-]CC1
* BN(C)C(C)=C=NC.C=C, energy change -2.7 ± 0.7 kcal/mol  (retro-[2+2] cycloaddition)

Reactions of NC1=C=NC(O)C1
* C=C(N)[C]/N=C\O, energy change -5.3 ± 0.5 kcal/mol  (ring opening)
* N=C1C=NC(O)C1, energy change -56.5 ± 0.5 kcal/mol  ([1,3] hydrogen shift)
* C=C(N)[C]NC=O, energy change -13.7 ± 0.5 kcal/mol
* NC1(O)C#[N+][CH-]C1, energy change 14.1 ± 2.1 kcal/mol
* NC1=C=NC=C1.O, energy change 20.2 ± 2.1 kcal/mol  (loss of water)

Reactions of CC(C)SC(C)(O[SiH3])C(=N)Br
* C/C(O[SiH3])=C(/N)Br.CC(C)=S, energy change 23.3 ± 0.8 kcal/mol
* CC(C)SC(=N)C(C)(Br)O[SiH3], energy change -5.0 ± 0.8 kcal/mol
* C=C(SC(C)C)C(=N)Br.O[SiH3], energy change 14.1 ± 0.8 kcal/mol
* CC(C)SC(C)O[SiH3].N#CBr, energy change 21.8 ± 0.8 kcal/mol

Reactions of CC(/C=N\F)=N\N
* C#N.C/C(F)=N\N, energy change -28.6 ± 0.5 kcal/mol  (loss of hydrogen cyanide)
* C/C(=N\N)C(=N)F, energy change -47.6 ± 0.5 kcal/mol
* C=C(C#N)NN.F, energy change -29.3 ± 0.5 kcal/mol  (loss of hydrogen fluoride)
* C.N=N[C]/C=N\F, energy change 47.7 ± 0.5 kcal/mol  (loss of methane)

Reactions of CCOCN(C)BC(C)(C)S
* C=C(C)BN(C)COCC.S, energy change 20.1 ± 0.8 kcal/mol  (loss of hydrogen sulfide)